O=C=NCc1ccc(F)cc1 with 5 partners: lowest computed barriers found (gas phase, electronic energies; relative to separate molecules; ±0.9 kcal/mol)

- hydroxyborane → O=CN(BO)Cc1ccc(F)cc1 (barrier 10.3 kcal/mol, reaction energy -50.1 kcal/mol)
- hydrogen bromide → O=C(Br)NCc1ccc(F)cc1 (barrier 16.1 kcal/mol, reaction energy -17.1 kcal/mol)
- phosphaethene → CPC1C=C(F)C=C/C1=C\N=C=O (barrier 25.9 kcal/mol, reaction energy -4.0 kcal/mol)
- cyclopentadiene → O=C=NCC1=CC=C(F)[C@@H]2[C@H]1[C@H]1C=C[C@@H]2C1 (barrier 29.9 kcal/mol, reaction energy 1.6 kcal/mol)
- furan → O=C(/N=C\c1ccc(F)cc1)C1CC=CO1 (barrier 43.9 kcal/mol, reaction energy 3.1 kcal/mol)